Computed reactions and their energies (gas phase, no zero-point energy; relative to separate molecules; ±0.8 kcal/mol)

Reactant: C/N=C(\C)C=N.C=C1CC1(C)Br
Product: C/N=C(\C)[C@H](N)CC1=C[C@]1(C)Br
Reaction energy: -12.8 kcal/mol

Reactant: C/N=C(\C)C=N.C=C1CC1(C)Br
Product: C=N[C@](C)(C=N)[C@@]1(C)C[C@]1(C)Br
Reaction energy: -24.3 kcal/mol

Reactant: C/N=C(\C)C=N.C=C1CC1(C)Br
Product: CN[C@](C)(C=N)CC1=C[C@@]1(C)Br
Reaction energy: -8.9 kcal/mol